Isomers, calculated energies in kJ/mol (electronic energies, gas phase; best shapes found; machine-learned potential, ±2 kJ/mol)

CCC(=O)OCCCl < CCC1(Cl)OCCO1 < CC(Cl)C1OCCO1 < C/C=C(/Cl)OCCO
0, 53, 84, 145

CC(C)=CC(C)C=S < C=C(C)C(C=S)CC < C=C(C)[C@@H]1[C@@H](C)[C@@H]1S
0, 7, 35

CC1=CNC(C)C1(C)C < C/C(C=N)=C(\C)C(C)C < C/C=N\C=C(\C)C(C)C < C=CC(C)(C)C(C)C=N < C=CC(C)(C)/C(C)=C\N
0, 44, 59, 66, 75

CCC1C=COCS1 < C=C1OCSC1CC < C#CC(CC)SCO < CCC1[C-]=C[S+]1CO
0, 4, 118, 365

CC1=C(C)OPC1 < CC(=O)/C(C)=C\P < C=C=C(C)CPO
0, 74, 115

CC(F)C(=N)CC=O < CC(F)C1=CCON1 < C=C/C(=[NH+]\[O-])C(C)F
0, 171, 180